[1,4] hydrogen shift, calculated (gas phase, electronic energies; closed-shell steps only; from a machine-learned potential)

reaction energy in kcal/mol
C=C1CC(C)C(SN)=C=N1>>C=C1CC(C)C([S+]=N)=C[N-]1  -26.6 ± 0.7
C=C(S)N=C=CO>>C=C([S-])/N=C/C=[OH+]  14.2 ± 2.1
NCC(=O)O/N=C\O>>NCC(=O)[OH+]/N=C\[O-]  32.5 ± 0.6
C=C(C)N(P)C(C)(Cl)SCCl>>CC(C)=[N+]([PH-])C(C)(Cl)SCCl  19.5 ± 0.8
CO/C=N/OC(=O)CC#N>>CO/C=[NH+]/O/C([O-])=C\C#N  39.1 ± 0.7
CC(=C=CCCON)N=S>>C/C(C#CCCON)=[NH+]\[S-]  -15.1 ± 2.1
C=C(C)/C(N)=C/N>>CC(C)=C([NH-])C=[NH2+]  29.6 ± 2.1
SC1=C=NC(S)CCC1>>[S-]C1=C=[NH+]C(S)CCC1  1.7 ± 0.6
O=C=NC1=CCNSC1>>[O-]/C=N/C1=CCN[S+]=C1  56.0 ± 2.1
CN1PNCC1=O>>C[N+]1=C(O)CN[P-]1  46.2 ± 0.5